Computed reactions, easiest found (electronic energies, gas phase; products apart; closed-shell steps only)

reaction, barrier, reaction energy (kcal/mol)
C=C[C@](Cl)(C=S)[C@@H](Br)OC>>CO[C@H](Br)C1=CCS[C@H]1Cl,38.6 ± 2.1,-23.8 ± 0.7
C=C[C@](Cl)(C=S)[C@@H](Br)OC>>C=C[C@]1(Cl)CSCO[C@@H]1Br,55.4 ± 2.1,-20.6 ± 0.7
C=C[C@](Cl)(C=S)[C@@H](Br)OC>>C=CC(Cl)(C[S-])/C(Br)=[O+]/C,61.7 ± 0.7,+47.8 ± 2.1
C=C[C@](Cl)(C=S)[C@@H](Br)OC>>C=C[C@H](OC)[C@@](Cl)(Br)C=S,64.8 ± 0.7,+5.8 ± 0.7
C=C[C@](Cl)(C=S)[C@@H](Br)OC>>C=C[C@]1(Cl)[C@@H](S)CO[C@@H]1Br,69.5 ± 0.7,-20.2 ± 0.7
C=C[C@](Cl)(C=S)[C@@H](Br)OC>>C=CC(Cl)(C=O)C=S.CBr,70.5 ± 0.7,+6.7 ± 0.7
CC1(C)N=CCC1[SiH3]>>C.CC1=NC=CC1[SiH3],73.9 ± 0.6,+12.1 ± 0.6
CC1(C)N=CCC1[SiH3]>>[C-]#[N+]C(C)(C)C(C)[SiH3],77.1 ± 0.6,+18.3 ± 0.6
CC1(C)N=CCC1[SiH3]>>CC(C)=NC/C=C/[SiH3],81.6 ± 0.6,+19.3 ± 0.6